Lowest calculated barriers found (electronic energies, gas phase; reactants and products apart)

reaction, reaction energy, barrier (kcal/mol)
C=NC(=S)C#C/C(C)=C\C>>C=CC(C)=C=CC(=S)N=C,-1 ± 1,47 ± 1
C=NC(=S)C#C/C(C)=C\C>>C#N.C/C=C(/C)C=C=C=S,+6 ± 1,51 ± 1
C=NC(=S)C#C/C(C)=C\C>>C=[N+]1C([S-])=C=C=C(C)C1C,+50 ± 1,63 ± 1
COC1(O)C(=O)NC1(C)C>>CC1(C)NC(=O)C1=O.CO,+15 ± 1,44 ± 1
COC1(O)C(=O)NC1(C)C>>COC1([O-])C(O)=[NH+]C1(C)C,+38 ± 1,45 ± 1
COC1(O)C(=O)NC1(C)C>>COC(=O)C(C)(C)N.[C-]#[O+],-11 ± 1,50 ± 1
COC1(O)C(=O)NC1(C)C>>COC(O)=C(C)C.N=C=O,+11 ± 1,55 ± 1
COC1(O)C(=O)NC1(C)C>>COC1(O)C(O)=NC1(C)C,+15 ± 1,64 ± 1
C=C(C)SC(=S)C(O)F>>C=C(C)S[C@]1(S)O[C@H]1F,+23 ± 1,41 ± 1
C=C(C)SC(=S)C(O)F>>C=C(C)SC(=S)C=O.F,+8 ± 1,46 ± 1
C=C(C)SC(=S)C(O)F>>CC(C)=[S+]/C([S-])=C(/O)F,+23 ± 1,51 ± 1
C=C(C)SC(=S)C(O)F>>CC1(C)OC(F)C(=S)S1,-16 ± 1,55 ± 1
C=C(C)SC(=S)C(O)F>>C=C=C.OC(F)C(=S)S,+39 ± 1,58 ± 1
C=C(C)SC(=S)C(O)F>>C=C1CS[C@H]([C@H](O)F)S1,-14 ± 1,62 ± 1
CC1=CCC1C.COCC#N>>C=C1[C@H](C(=N)COC)C[C@@H]1C,-11 ± 1,37 ± 1
CC1=CCC1C.COCC#N>>COCC(=N)[C@]1(C)C=C[C@@H]1C,-8 ± 1,41 ± 1
CC1=CCC1C.COCC#N>>COC=C=N[C@]1(C)CC[C@H]1C,+2 ± 1,43 ± 1
CC1=CCC1C.COCC#N>>COC=C=N[C@H]1C[C@H](C)[C@@H]1C,+5 ± 1,46 ± 1
C=COC(F)/C=C/F>>O=CCC(F)/C=C/F,-12 ± 1,38 ± 1
C=COC(F)/C=C/F>>C/C=[O+]\[C-](F)/C=C/F,+46 ± 2,60 ± 1
O=C=NOC1=COCO1>>N#COC1OCOC1=O,-59 ± 1,3 ± 1
C=COC(F)/C=C\F>>O=CCC(F)/C=C/F,-12 ± 1,36 ± 1
C=COC(F)/C=C\F>>C=C=O.F/C=C/CF,+11 ± 1,58 ± 1
C=COC(F)/C=C\F>>CC=O.FC=C=CF,+30 ± 1,64 ± 1
C=COC(F)/C=C\F>>C=COC=C=CF.F,+33 ± 1,65 ± 1
C=COC(F)/C=C\F>>F[C@H]1C[C@H]2O[C@H](F)[C@@H]12,+2 ± 1,71 ± 1
BC(=C=N)C(C)(N)CC>>[BH2-]=C(C#N)C(C)([NH3+])CC,+2 ± 1,25 ± 1
BC(=C=N)C(C)(N)CC>>BC#CN.CCC(C)=N,+26 ± 1,35 ± 1
BC(=C=N)C(C)(N)CC>>B/C(C=N)=C(/C)N.C=C,+17 ± 1,61 ± 1
BC(=C=N)C(C)(N)CC>>B[C@H](C#N)[C@](C)(N)CC,-11 ± 1,63 ± 1
BC(=C=N)C(C)(N)CC>>C[C@]1(N)CC[C@@]12[BH2-][NH+]=C2,+3 ± 1,72 ± 2
BC(=C=N)C(C)(N)CC>>B/C(C#N)=C(/N)CC.C,-17 ± 1,77 ± 1